Calculated relative energies of isomers, kJ/mol (electronic energies, gas phase; best shapes found)

N=C(C=[NH2+])/C=C/[S-] < NC1N=C1/C=C\S < NC1N=C1/C=C/S < NC1N=C1CC=S < N=C([C]N)CC=S
0, 9 ± 9, 15 ± 9, 39 ± 9, 76 ± 9

COC(Br)=C=CF < COC(F)C#CBr < CO/C=C(/F)[C]Br
0, 4 ± 2, 133 ± 2

CC#C[C@@]1(C)S[C@H]1Cl < C=C(C#CC)C(S)Cl < CC#CC(C)(Cl)C=S < C=C=C=C(C)C(S)Cl
0, 6 ± 2, 9 ± 2, 48 ± 2

C[C@@H](CCl)[C@@H]1CNCS1 < C[C@@H]1CSCNC[C@@H]1Cl < C=NCSCCC(C)Cl < C=NC[C@@H](Cl)[C@@H](C)CS < C=NCSCC(C)CCl
0, 5 ± 3, 61 ± 3, 65 ± 3, 73 ± 3